Calculated reactions, lowest barriers found (gas phase, electronic energies; relative to separate molecules; from a machine-learned potential, ±0.8 kcal/mol)

O=C1C=CC(=O)C(Br)=C1.O=CO
1. O=COC1(O)C=CC(=O)C(Br)=C1; barrier 14.1 kcal/mol, energy change -2.5 kcal/mol  (addition)
2. O=COC1CC(=O)C(Br)=CC1=O; barrier 37.2 kcal/mol, energy change -8.8 kcal/mol  (addition)
3. O=COC1(Br)CC(=O)C=CC1=O; barrier 40.0 kcal/mol, energy change -7.2 kcal/mol  (addition)